Calculated start, saddle point and product (gas phase, electronic energies; ±0.5 kcal/mol)

C=C/C=C\C#CC.[OH3+] → O.[CH2+]/C=C\CC#CC (hydrogen transfer between molecules)

Reactant (Å):
C 1.52 0.02 -0.26
C 1.59 -0.74 0.87
C 0.63 -0.89 1.96
C -0.54 -0.23 2.09
C 0.46 0.88 -0.65
C -0.41 1.62 -1.07
C -1.44 2.53 -1.53
H 2.38 0.00 -0.92
H 2.50 -1.31 0.98
H 0.92 -1.59 2.73
H -0.88 0.50 1.38
H -1.16 -0.42 2.95
H -1.73 2.30 -2.55
H -2.32 2.48 -0.89
H -1.06 3.55 -1.51
O -0.23 -2.13 -0.88
H -0.18 -2.15 -1.85
H -0.21 -3.03 -0.52
H 0.51 -1.52 -0.47

Transition state (Å), 3.4 kcal/mol above it:
C 1.39 0.03 -0.28
C 1.50 -0.71 0.88
C 0.56 -0.85 1.98
C -0.44 0.00 2.24
C 0.31 0.85 -0.66
C -0.58 1.57 -1.08
C -1.65 2.42 -1.56
H 2.25 0.03 -0.93
H 2.42 -1.28 0.97
H 0.74 -1.68 2.65
H -0.63 0.87 1.62
H -1.08 -0.15 3.09
H -1.92 2.15 -2.58
H -2.53 2.34 -0.93
H -1.32 3.46 -1.56
O 0.14 -2.30 -1.01
H 0.22 -2.40 -1.96
H 0.09 -3.18 -0.62
H 0.90 -1.31 -0.40

Product (Å), at -1.2 kcal/mol:
C 0.77 -0.16 -0.51
C 1.05 -0.78 0.78
C 0.44 -0.62 2.03
C -0.60 0.24 2.24
C -0.30 0.80 -0.71
C -1.16 1.60 -0.98
C -2.19 2.57 -1.32
H 1.74 0.25 -0.84
H 1.86 -1.50 0.72
H 0.82 -1.20 2.85
H -1.00 0.84 1.43
H -1.03 0.34 3.23
H -2.63 2.33 -2.29
H -2.98 2.57 -0.58
H -1.77 3.57 -1.37
O 2.10 -2.99 -1.03
H 2.94 -3.13 -1.48
H 1.64 -3.83 -1.13
H 0.68 -1.03 -1.19

Bond lengths, start to saddle to product (Å; atoms in order): O16–H19 1.05, 1.39, 2.43; C1–H19 1.86, 1.43, 1.10


C=C1/C(=C\O)ON2C(F)=CN12 → C=C1N=CC(F)=NO/C1=C/O (ring opening)

Reactant (Å):
C -1.98 -0.20 0.71
C -0.65 -0.25 0.62
C 0.31 0.80 0.27
C 0.15 1.95 -0.39
O -1.09 2.38 -0.74
O 1.55 0.44 0.77
N 1.56 -0.99 0.85
C 1.63 -1.64 -0.43
F 2.74 -1.81 -1.11
C 0.41 -2.15 -0.38
N 0.11 -1.45 0.86
H -2.54 -1.08 1.00
H -2.50 0.71 0.48
H 1.00 2.58 -0.59
H -1.00 3.09 -1.38
H -0.19 -2.90 -0.86

Transition state (Å), 20.8 kcal/mol above it:
C -1.90 0.04 1.28
C -0.74 -0.35 0.69
C 0.25 0.64 0.18
C 0.11 1.65 -0.68
O -1.10 1.93 -1.23
O 1.47 0.50 0.86
N 1.81 -0.83 0.95
C 1.63 -1.48 -0.31
F 2.68 -1.48 -1.12
C 0.44 -2.02 -0.45
N -0.41 -1.67 0.64
H -2.59 -0.71 1.63
H -2.16 1.08 1.34
H 0.95 2.27 -0.93
H -0.98 2.58 -1.93
H 0.07 -2.68 -1.23

Product (Å), at -44.2 kcal/mol:
C -2.18 -0.02 0.60
C -0.89 -0.36 0.41
C 0.19 0.63 0.32
C 0.13 1.87 -0.18
O -1.01 2.40 -0.71
O 1.41 0.27 0.89
N 2.26 -0.38 -0.04
C 1.76 -1.49 -0.43
F 2.51 -2.19 -1.27
C 0.52 -2.20 -0.08
N -0.61 -1.73 0.29
H -2.92 -0.81 0.64
H -2.48 1.01 0.69
H 1.01 2.50 -0.15
H -0.80 3.25 -1.09
H 0.60 -3.27 -0.19

Changing bonds at start, saddle and product (Å; atoms numbered as listed): N7–N11 1.52, 2.39, 3.19


C=C1O[C@@H]2CCC[C@@]1(C)C2 → CC(=O)C1(C)CC=CCC1

Reactant (Å):
C 0.30 -2.66 -0.63
C 0.53 -1.39 -0.33
O 1.64 -0.99 0.36
C 1.64 0.46 0.44
C 0.99 0.89 1.75
C -0.52 1.13 1.58
C -1.19 0.15 0.62
C -0.32 -0.18 -0.63
C -1.18 -0.33 -1.87
C 0.80 0.87 -0.75
H 0.99 -3.44 -0.33
H -0.58 -2.94 -1.18
H 2.68 0.76 0.39
H 1.46 1.81 2.11
H 1.18 0.12 2.49
H -1.02 1.11 2.55
H -0.66 2.14 1.20
H -2.14 0.57 0.29
H -1.41 -0.79 1.13
H -1.68 0.61 -2.10
H -0.58 -0.62 -2.73
H -1.95 -1.09 -1.72
H 1.35 0.73 -1.69
H 0.44 1.90 -0.70

Transition state (Å), 57.1 kcal/mol above it:
C 0.31 -2.12 0.76
C 0.69 -1.29 -0.31
O 1.89 -1.14 -0.62
C 1.56 0.93 0.37
C 0.85 0.60 1.55
C -0.65 0.89 1.49
C -1.30 0.22 0.25
C -0.24 -0.15 -0.79
C -0.86 -0.46 -2.15
C 0.74 1.05 -0.87
H 1.05 -2.82 1.11
H -0.72 -2.29 1.01
H 2.62 1.11 0.38
H 1.35 0.81 2.49
H 0.78 -0.64 1.51
H -1.13 0.54 2.40
H -0.80 1.97 1.45
H -2.01 0.91 -0.21
H -1.86 -0.66 0.54
H -1.36 0.42 -2.54
H -0.09 -0.77 -2.86
H -1.59 -1.26 -2.06
H 1.36 1.02 -1.76
H 0.16 1.97 -0.87

Product (Å), at -5.3 kcal/mol:
C -0.24 -2.46 0.44
C 0.62 -1.37 -0.18
O 1.81 -1.54 -0.32
C 1.51 1.67 0.27
C 0.96 1.57 1.48
C -0.28 0.78 1.75
C -1.02 0.44 0.45
C -0.07 -0.08 -0.63
C -0.86 -0.42 -1.91
C 0.97 0.99 -0.95
H 0.25 -3.41 0.28
H -1.25 -2.47 0.04
H 2.40 2.27 0.14
H 1.42 2.08 2.32
H -0.30 -2.28 1.51
H -0.02 -0.14 2.28
H -0.95 1.33 2.41
H -1.49 1.34 0.06
H -1.82 -0.28 0.64
H -1.39 0.47 -2.25
H -0.19 -0.74 -2.70
H -1.60 -1.20 -1.74
H 1.79 0.53 -1.50
H 0.52 1.74 -1.61

Changing bonds at start, saddle and product (Å; atoms numbered as listed): O3–C4 1.45, 2.32, 3.28; C5–H15 1.09, 1.24, 4.06; C1–H15 4.27, 1.72, 1.09